Isomers, calculated energies in eV (electronic energies, gas phase; best shapes found)

isomer,energy
CC(=O)C(C)(C)C(N)=O,0.00
CC(C)(C)C(=O)C(N)=O,0.09 ± 0.03
C=C(C(N)=O)C(C)(C)O,0.50 ± 0.03
C=C(C)C(C)(O)C(N)=O,0.54 ± 0.03
CC1(C)OC1(C)C(N)=O,0.78 ± 0.03
CC1(C)OC1(C)C(=N)O,1.32 ± 0.03
C=C(C)O/C(C)=C(/N)O,1.83 ± 0.03
CC(C)OC1(C)OC1=N,2.19 ± 0.03

isomer,energy
C/N=C1/CCC(O)=C1F,0.00
C=NC1=C(F)C(O)CC1,0.38 ± 0.03
C=N[C@H]1CC[C@@H]2O[C@]12F,0.65 ± 0.03
C=N/C(=C\F)CCC=O,0.75 ± 0.03
O[C@H]1CCC2=NC[C@@]21F,0.95 ± 0.03
C=NC1(/C(F)=C\O)CC1,1.33 ± 0.03
C=[N+]=C1CC[C@H]([O-])[C@H]1F,3.09 ± 0.09

isomer,energy
CNCCCSC(=O)Br,0.00
OC1(Br)CNCCCS1,0.16 ± 0.03
O=C(Br)CNCCCS,0.17 ± 0.03
OSC1(Br)CCCNC1,0.32 ± 0.03
C=CCNCC(O)(S)Br,0.90 ± 0.03

isomer,energy
Cc1nc(CBr)co1,0.00
CC1(C=O)N=C1CBr,1.88 ± 0.02
C[C@]12N=C(CBr)[C@H]1O2,2.91 ± 0.02

isomer,energy
C=C=C(F)C(C)(C)C#N,0.00
CC(C)(C#N)C#CCF,0.06 ± 0.03
CC1(C)C(=N)C1=C=CF,1.91 ± 0.03

isomer,energy
CC/N=C(\C[SiH2]Cl)OC,0.00
CN(CCCl)C(=O)C[SiH3],0.90 ± 0.03
COC1C[SiH2]N1CCCl,1.41 ± 0.03
CO/C(C[SiH3])=N/CCCl,1.64 ± 0.03